Loss of methanol, calculated barrier and reaction energy (gas phase, no zero-point energy; products apart; closed-shell steps only)

barrier, reaction energy in kJ/mol
- COC1(O)C=C1C → CC1=CC1=O.CO: 171 ± 1, 24 ± 1
- CON(CS)C(C)Cl → CC(Cl)/N=C/S.CO: 255 ± 2, -88 ± 2
- C=NC(NOC)C(=C)OC → C=NC(=N)C(=C)OC.CO: 262 ± 3, -101 ± 3
- CCCC(N)N([SiH3])OC → CCCC(N)N=[SiH2].CO: 271 ± 3, 6 ± 3
- CON(CS)C(C)Cl → C/C(Cl)=N\CS.CO: 273 ± 2, -69 ± 2
- C#CC(C)(CSC)OC → C#CC(=C)CSC.CO: 278 ± 3, 67 ± 3
- CC[C@]1(OC)CCC[C@@H]1C → CCC1=C(C)CCC1.CO: 290 ± 2, 53 ± 2
- C=CC[C@H](Cl)[C@H](C)OC → C=CCC(Cl)C=C.CO: 300 ± 3, 80 ± 3
- C=CC(C)(N=O)OC → C=CC(=C)N=O.CO: 303 ± 2, 70 ± 2
- CON(CS)C(C)Cl → C/C(Cl)=[NH+]/C[S-].CO: 314 ± 2, 41 ± 2
- COC(=N)/C=C(/F)OC → CO.COC(F)=C=C=N: 331 ± 3, 213 ± 3
- COC1(C)CC1(C)C → CC1=CC1(C)C.CO: 338 ± 2, 165 ± 1